Loss of methane: 12 computed examples (electronic energies, gas phase; products apart, ions in contact; closed-shell steps only)

barrier, reaction energy in eV
- CC(C)(O)N(O)[Si](C)(C)C → C.CC(=O)N(O)[Si](C)(C)C: 3.29 ± 0.03, -0.30 ± 0.03
- CC(C)(N)[SiH]1CC1 → C.CC(=N)[SiH]1CC1: 3.35 ± 0.09, 0.63 ± 0.02
- CC1(C)OCCCN=C1Br → C.CC1=C(Br)N=CCCO1: 3.50 ± 0.03, 0.86 ± 0.03
- C=NC1BNC(C)(C)C1 → C.C=NC1=[BH-][NH+]=C(C)C1: 3.54 ± 0.03, 1.83 ± 0.03
- CCO[C@](C)(O)[C@](C)(O)Cl → C.CCOC(=O)C(C)(O)Cl: 3.55 ± 0.03, -0.04 ± 0.03
- CS[C@H](C)[C@H]1[SiH2]CN[C@H]1C → C.C/C(S)=C1\[SiH2]CNC1C: 3.61 ± 0.09, 0.56 ± 0.03
- CO[Si@H]1CC[C@H](C)S1 → C.CC1CC[Si](=O)S1: 3.71 ± 0.02, 0.51 ± 0.02
- CC#CC(C)(C#CO)COC → C.CC#CC(C)(C#CO)C=O: 3.90 ± 0.09, -0.04 ± 0.02
- CCPN(C)CC → C.C=PN(C)CC: 4.01 ± 0.09, 0.58 ± 0.02
- C[C@H]1CC[C@H](C(C)(C)C)N1 → C.C=C(C)[C@H]1CC[C@H](C)N1: 4.05 ± 0.09, 0.94 ± 0.03
- CB1OC(C)(N)N=CN1C → C.CB1OC(=N)N=CN1C: 4.45 ± 0.03, 0.46 ± 0.03
- C/[O+]=C(\O)C(C)(C)CO → C.C/[O+]=C(O)/C(C)=C\O: 4.53 ± 0.09, 0.56 ± 0.02